Easiest reactions found, calculated (electronic energies, gas phase; relative to separate molecules; products in contact)

product, barrier, reaction energy (kcal/mol)

From NC(=O)C1(O)C[N+](=O)O1
[NH3+]C(=O)C(=O)C[N+](=O)[O-]	10.8 ± 0.6	-8.5 ± 0.6
[NH2+]=C1OCC1(O)ON=O	25.2 ± 0.7	-11.7 ± 0.6
N#[O+].NC(=O)CC(=O)O	35.0 ± 0.6	-44.3 ± 0.6

---

From BC1=CC(=O)CSC1C
C[C@H]1SCC(=O)[C@H]2B[C@@H]12	51.4 ± 0.6	15.3 ± 0.6
C[C@H]1SCC(=O)[C@@H]2B[C@H]12	51.7 ± 0.6	14.3 ± 0.7
BC1=CC(O)=CSC1C	68.0 ± 0.6	3.8 ± 0.6
BC1=C(C)SCC(O)=C1	70.9 ± 2.1	0.6 ± 0.6
B[C@H]1C(=O)CS[C@@H]2C[C@@H]21	74.7 ± 2.1	15.8 ± 0.6
CCBC1=CC(=O)CS1	86.9 ± 2.1	-14.9 ± 0.6
B=C1C=C(O)CSC1C	94.3 ± 0.6	27.5 ± 0.6

---

From CS/C=C\F.FC(Cl)N=S
CSCC(F)S/N=C(/F)Cl	14.0 ± 2.1	-48.5 ± 2.1
C/[S+]=C/C(F)F.[S-]/N=C\Cl	49.2 ± 2.1	3.4 ± 2.1